Computed reactions, easiest found (gas phase, electronic energies; relative to separate molecules; products apart, ions in contact; from a machine-learned potential)

{
  "reactant": "CN=[N+]=[N-].[N-]=[N+]=NC(=O)Cc1ccc(Cl)cc1",
  "reactions_kcal_mol": [
    {
      "product": "CN1N=N[C@@H]2C(CC(=O)N=[N+]=[N-])=CC=C(Cl)[C@@H]21",
      "reaction_energy": 2.2,
      "barrier": 30.7,
      "error": 1.2,
      "type": "[3+2] cycloaddition"
    },
    {
      "product": "CN1N=N[C@@H]2C=C(CC(=O)N=[N+]=[N-])C=C[C@@]21Cl",
      "reaction_energy": 1.6,
      "barrier": 34.9,
      "error": 1.2,
      "type": "[3+2] cycloaddition"
    },
    {
      "product": "C/N=[N+](N=[N+]=[N-])/N=C(\\[O-])Cc1ccc(Cl)cc1",
      "reaction_energy": 35.9,
      "barrier": 47.9,
      "error": 1.2
    }
  ]
}

{
  "reactant": "[BH3-][NH+]1CC1C#N",
  "reactions_kcal_mol": [
    {
      "product": "BN1CC1C#N.[H][H]",
      "reaction_energy": 7.7,
      "barrier": 43.0,
      "error": 0.5,
      "type": "loss of hydrogen"
    },
    {
      "product": "BNC(C)C#N",
      "reaction_energy": -50.0,
      "barrier": 56.0,
      "error": 0.5
    },
    {
      "product": "BNCCC#N",
      "reaction_energy": -51.8,
      "barrier": 59.0,
      "error": 0.5
    }
  ]
}

{
  "reactant": "O=CC1C=CC=C1",
  "reactions_kcal_mol": [
    {
      "product": "O=CC1=CC=CC1",
      "reaction_energy": -6.3,
      "barrier": 26.5,
      "error": 0.3,
      "type": "[1,5] hydrogen shift"
    },
    {
      "product": "C1=CCC=C1.[C-]#[O+]",
      "reaction_energy": 0.1,
      "barrier": 33.0,
      "error": 0.3,
      "type": "loss of carbon monoxide"
    },
    {
      "product": "C1=C[C@@H]2O[C@@H]3[C@H]1[C@@H]32",
      "reaction_energy": 42.1,
      "barrier": 53.6,
      "error": 0.3
    }
  ]
}

{
  "reactant": "COC1(Cl)CC1=S",
  "reactions_kcal_mol": [
    {
      "product": "C=C1SC1(Cl)OC",
      "reaction_energy": -11.2,
      "barrier": 16.8,
      "error": 0.5,
      "type": "[1,3] shift of a group"
    },
    {
      "product": "C=C(OC)C(=S)Cl",
      "reaction_energy": -22.6,
      "barrier": 39.7,
      "error": 2.1
    },
    {
      "product": "COC1=CC1=S.Cl",
      "reaction_energy": 12.6,
      "barrier": 51.3,
      "error": 0.5,
      "type": "loss of hydrogen chloride"
    },
    {
      "product": "C=O.SC1=C(Cl)C1",
      "reaction_energy": 26.3,
      "barrier": 61.9,
      "error": 0.5,
      "type": "loss of formaldehyde"
    },
    {
      "product": "C=C(Cl)C(=S)OC",
      "reaction_energy": -32.3,
      "barrier": 62.4,
      "error": 0.5
    },
    {
      "product": "CO.S=C1C=C1Cl",
      "reaction_energy": 21.7,
      "barrier": 62.7,
      "error": 0.5,
      "type": "loss of methanol"
    },
    {
      "product": "CO[C@@H]1C(=S)[C@@H]1Cl",
      "reaction_energy": 6.6,
      "barrier": 84.0,
      "error": 0.5
    }
  ]
}

{
  "reactant": "C1=CCC=C1.[N-]=[N+]=NC(=O)CC(N)=O",
  "reactions_kcal_mol": [
    {
      "product": "NC(=O)C/C([O-])=N/[N+]1=N[C@@H]2C=C[C@H]1C2",
      "reaction_energy": 7.8,
      "barrier": 34.1,
      "error": 1.0,
      "type": "[4+2] cycloaddition"
    }
  ]
}

{
  "reactant": "N#CC([SiH3])Br.OC1CC(=S)N1",
  "reactions_kcal_mol": [
    {
      "product": "N=C(SC1=N[C@@H](O)C1)[C@@H]([SiH3])Br",
      "reaction_energy": 0.1,
      "barrier": 19.8,
      "error": 0.8,
      "type": "addition"
    },
    {
      "product": "O[C@@H]1C[C@@](S)(N=C=C([SiH3])Br)N1",
      "reaction_energy": 15.5,
      "barrier": 37.7,
      "error": 0.8,
      "type": "addition"
    },
    {
      "product": "N=C(SC1=C[C@@H](O)N1)[C@H]([SiH3])Br",
      "reaction_energy": 10.7,
      "barrier": 38.7,
      "error": 0.8,
      "type": "addition"
    }
  ]
}

{
  "reactant": "C=C(C#CBr)OSNC",
  "reactions_kcal_mol": [
    {
      "product": "C[NH+]([S-])CC(=O)C#CBr",
      "reaction_energy": -0.8,
      "barrier": 27.6,
      "error": 0.7,
      "type": "[2,3] sigmatropic shift"
    },
    {
      "product": "CC(=O)C#CBr.CN=S",
      "reaction_energy": 15.8,
      "barrier": 34.6,
      "error": 2.1
    },
    {
      "product": "CNSCC(=O)C#CBr",
      "reaction_energy": -15.7,
      "barrier": 43.4,
      "error": 2.1,
      "type": "[1,3] shift of a group"
    }
  ]
}

{
  "reactant": "CCC#CP.CCC(C)OCl",
  "reactions_kcal_mol": [
    {
      "product": "CCC(C)[O-].CCC(Cl)=C=[PH2+]",
      "reaction_energy": 28.0,
      "barrier": 44.5,
      "error": 2.1,
      "type": "halogen transfer"
    }
  ]
}

{
  "reactant": "CSC1=NC(Cl)=COC1",
  "reactions_kcal_mol": [
    {
      "product": "C=C(/N=C(/Cl)C=O)SC",
      "reaction_energy": 11.6,
      "barrier": 33.8,
      "error": 0.6,
      "type": "ring opening"
    },
    {
      "product": "CSC1=COCC(Cl)=N1",
      "reaction_energy": 2.9,
      "barrier": 49.9,
      "error": 0.6,
      "type": "[1,5] hydrogen shift"
    },
    {
      "product": "CSC1=NC(Cl)C=[O+][CH-]1",
      "reaction_energy": 28.7,
      "barrier": 51.3,
      "error": 0.7,
      "type": "hydrogen shift"
    },
    {
      "product": "CS[C@@H]1N=C(Cl)[C@H]2O[C@H]21",
      "reaction_energy": 13.1,
      "barrier": 75.4,
      "error": 0.6
    }
  ]
}

{
  "reactant": "C=CN(CO)C(C)=O",
  "reactions_kcal_mol": [
    {
      "product": "C=C/N=C(\\C)O.C=O",
      "reaction_energy": 30.2,
      "barrier": 30.3,
      "error": 0.6,
      "type": "loss of formaldehyde"
    },
    {
      "product": "C/C=N/C(C)=O.C=O",
      "reaction_energy": 22.9,
      "barrier": 45.3,
      "error": 0.6,
      "type": "loss of formaldehyde"
    },
    {
      "product": "C=C/N=C(/C)O.C=O",
      "reaction_energy": 31.0,
      "barrier": 52.4,
      "error": 0.6,
      "type": "loss of formaldehyde"
    },
    {
      "product": "C=CNC(C)=O.C=O",
      "reaction_energy": 17.7,
      "barrier": 61.6,
      "error": 0.6,
      "type": "loss of formaldehyde"
    },
    {
      "product": "C=CN1COC1(C)O",
      "reaction_energy": 24.7,
      "barrier": 63.4,
      "error": 0.6
    },
    {
      "product": "C=CN(CO)C(=C)O",
      "reaction_energy": 27.1,
      "barrier": 71.4,
      "error": 0.6,
      "type": "[1,3] hydrogen shift"
    }
  ]
}

{
  "reactant": "Cl.[N-]=[N+]=NC(=O)CF",
  "reactions_kcal_mol": [
    {
      "product": "[N-]=[N+]=NC(O)(Cl)CF",
      "reaction_energy": -0.6,
      "barrier": 26.4,
      "error": 0.6,
      "type": "addition"
    },
    {
      "product": "O=C(Cl)CF.[N-]=[N+]=N",
      "reaction_energy": 6.1,
      "barrier": 32.6,
      "error": 0.6
    }
  ]
}

{
  "reactant": "[N-]=[N+]=NC(=O)CN",
  "reactions_kcal_mol": [
    {
      "product": "NCc1nnno1",
      "reaction_energy": 14.1,
      "barrier": 20.6,
      "error": 0.5,
      "type": "ring closure (ring of 5)"
    },
    {
      "product": "N#N.NCN=C=O",
      "reaction_energy": -55.2,
      "barrier": 26.1,
      "error": 0.5,
      "type": "loss of nitrogen"
    },
    {
      "product": "N#N.[O-]C1=N[NH2+]C1",
      "reaction_energy": -1.7,
      "barrier": 36.3,
      "error": 0.5,
      "type": "loss of nitrogen"
    },
    {
      "product": "N=[N+]=N/C([O-])=C/N",
      "reaction_energy": 36.3,
      "barrier": 56.6,
      "error": 0.5,
      "type": "[1,5] hydrogen shift"
    },
    {
      "product": "NC=C=O.[N-]=[N+]=N",
      "reaction_energy": 39.7,
      "barrier": 64.8,
      "error": 0.5
    },
    {
      "product": "[N-]=[N+]=N/C(O)=C\\N",
      "reaction_energy": 20.4,
      "barrier": 73.4,
      "error": 0.5,
      "type": "[1,3] hydrogen shift"
    }
  ]
}